Isomers by computed energy, kcal/mol (gas phase, no zero-point energy; best shapes found; ±0.6 kcal/mol)

CCOC(C)C(=N)CF < CCOC(C)/C(N)=C\F < CCO[C@@H]1C[C@]1(N)CF < CCO/C(C)=C(/[NH3+])[CH-]F
0.0, 4.0, 13.6, 73.4

CC(=O)OCOC#N < CC(=O)OOCC#N < C=C(O)OOCC#N
0.0, 48.7, 74.5

CC1SCCCN1O < CCN(O)CCC=S < CCCSC(C)N=O < C=CN(O)CCCS < C=CCN(O)C(C)S ≈ CCSCCCN=O
0.0, 18.7, 20.1, 21.1, 22.2, 22.2

C[C@@H](S)[C@H]1CSCN1O < CC(S)C1CSC[NH+]1[O-] < [CH2-][S+]1CC(C(C)S)NO1
0.0, 15.2, 41.9

C=C1C(=O)[C@@H](CC)[Si@]1(C)S < C#CC(=O)[C@@H](CC)[Si@H](C)S < C#C/C(O)=C(\CC)[SiH](C)S
0.0, 22.1, 27.9

CC(=O)OC(O)Oc1ccccc1 < CC(=O)O[C@@]12C=CC=C[C@H]1OCO2 < CC(=O)OOCOc1ccccc1
0.0, 40.1, 68.2